Isomers, calculated energies in kcal/mol (gas phase, electronic energies; best shapes found; ±0.6 kcal/mol)

NC1(C(=O)Cl)CC1 < NC1=C(Cl)OCC1 < CCOC(Cl)=C=N < NC1=C(Cl)[OH+]C[CH-]1
0, 7, 37, 73

---

SC1CCCC=N1 < C1CCN2SC2C1 ≈ [S-]C1CCCC=[NH+]1
0, 19, 19

---

CC(=O)OC1C=CCN=C1 < CC(=O)ON1C=CC=CC1 < C=C/C=C\C=N\OC(C)=O < C[C@@]12O[C@H]3C=C[C@@H]1CN3O2 < CC(=O)O[N+]1=CCC=C[CH-]1
0, 35, 40, 53, 60

---

C=C=CN(C)C=S < C/N=C1/[CH-][S+]=CC1 < C[C@@H]1CC2=N[C@@H]2S1 < CN1C=C1CC=S
0, 5, 8, 52

---

CN/C(=C\Cl)OCOC(C)=O < CN1/C(=C\Cl)OCOC1(C)O < C=C(O)OCO/C(CCl)=N/C
0, 8, 18

---

CC(=O)N1C=CC=CC1 < O=CCC1C=CCN=C1 < C1=C[C@@H]([C@@H]2CO2)CN=C1 ≈ C1=C[C@@H]([C@H]2CO2)CN=C1 < C1=CCN(C2CO2)C=C1 < C1=CCC=[N+](C2CO2)[CH-]1
0, 19, 40, 40, 44, 67